Isomers by computed energy, kcal/mol (electronic energies, gas phase; best shapes found; machine-learned potential)

CC1(C)C=NN=C1C(Cl)=C=O  0.0
CC1=C(C(Cl)=C=O)N=NC1C  1.3 ± 0.8
CC1=CN=NC1(C)C(Cl)=C=O  5.3 ± 0.8
C[C@@]12C[C@@H]1N=N[C@H]2C(Cl)=C=O  18.2 ± 0.8
CC1(C)[C]NN=C1C(Cl)=C=O  27.6 ± 0.8

CC=C=CCC/C(C=O)=C/C  0.0
CC#CC1CC/C(=C/C)CO1  0.9 ± 0.5
C=C=C=CCC/C(=C/C)CO  24.0 ± 0.5

CC(=O)C=C=O  0.0
O=C1CC(=O)C1  9.3 ± 0.2
CC1=CC(=O)O1  13.8 ± 0.2
C=C(O)C=C=O  14.9 ± 0.2
CC(O)=C=C=O  18.1 ± 0.2
O=C/C=C1\CO1  37.9 ± 0.2

C=C=C(Br)CC=S  0.0
C#C[C@@]1(Br)C[C@H]1S  10.1 ± 0.5
C=CSCC#CBr  10.6 ± 0.5
C#C[C@@]1(Br)C[C@@H]1S  10.8 ± 0.5
S=CCC1=C(Br)C1  19.1 ± 0.5